Calculated reaction energies (electronic energies, gas phase; reactants and products apart; closed-shell steps only; ±0.6 kcal/mol)

c1coc(C2COCO2)c1
- C1=CC2OCOC/C=C/1O2: energy change +23.5 kcal/mol  ([1,5] shift of a group)
- OCO/C=C/c1ccco1: energy change +1.5 kcal/mol
- O=COC/C=C1/CC=CO1: energy change -3.0 kcal/mol
- O=C/C=C\C=C1\COCO1: energy change +10.0 kcal/mol
- C1=C/C(=C2/COCO2)OC1: energy change +14.5 kcal/mol  ([1,5] hydrogen shift)
- C=C(OCO)c1ccco1: energy change +1.2 kcal/mol

---

BC1=CCCC=C1
- BC1=CC=CCC1: energy change -1.1 kcal/mol  ([1,5] hydrogen shift)
- B/C(C=C)=C/C=C: energy change +19.1 kcal/mol  (ring opening)
- BC1=C[C@H]2C[C@H]2C1: energy change +10.6 kcal/mol
- BC1=CC[C@H]2C[C@@H]12: energy change +11.4 kcal/mol
- B[C@]12C=CC[C@H]1C2: energy change +10.8 kcal/mol
- B1C2=CCCCC12: energy change +29.1 kcal/mol

---

BC.NC1=CC1
- C=C(N)CBC: energy change -67.5 kcal/mol
- CBC1C=C1N.[H][H]: energy change -1.3 kcal/mol

---

CN.OCCC1=CC1
- C[NH2+]C1(CCO)[CH-]C1: energy change +20.5 kcal/mol  (addition)

---

C[Si](C)(C)C1COCO1
- C=COCO[Si](C)(C)C: energy change -23.3 kcal/mol
- C=C(OCO)[Si](C)(C)C: energy change +2.1 kcal/mol
- C=[O+][CH-]CO[Si](C)(C)C: energy change +31.3 kcal/mol
- COCC(=O)[Si](C)(C)C: energy change +6.0 kcal/mol
- CC(OC=O)[Si](C)(C)C: energy change -20.1 kcal/mol
- C[Si]1(C)CCOCC1O: energy change -3.1 kcal/mol
- C.C=[Si](C)C1COCO1: energy change +53.1 kcal/mol  (loss of methane)

---

C/N=C(/C)CC(C)(O)OC
- C/N=C(/C)CC(C)=O.CO: energy change +11.8 kcal/mol  (loss of methanol)
- C/N=C(C)\C=C(/C)OC.O: energy change +19.4 kcal/mol  (loss of water)
- C=C(C/C(C)=N\C)OC.O: energy change +17.8 kcal/mol  (loss of water)
- C=C(O)C/C(C)=N\C.CO: energy change +22.9 kcal/mol  (loss of methanol)
- C=C(C)NC.C=C(O)OC: energy change +25.2 kcal/mol
- CN=C(C)C.COC(C)=O: energy change -3.2 kcal/mol
- C.C/N=C(/C)CC(=O)OC: energy change -3.7 kcal/mol  (loss of methane)